Computed reactions, easiest found (electronic energies, gas phase; products apart; closed-shell steps only; machine-learned potential)

Start: CCCOC(C)Br
1. Br.C=COCCC; reaction energy 23.0 ± 0.5 kcal/mol, activation energy 37.6 ± 0.5 kcal/mol  (loss of hydrogen bromide)
2. CC=O.CCCBr; reaction energy 9.0 ± 0.5 kcal/mol, activation energy 66.4 ± 0.5 kcal/mol  (loss of acetaldehyde)
3. CCCOCCBr; reaction energy 6.7 ± 0.5 kcal/mol, activation energy 67.2 ± 0.5 kcal/mol


Start: CCC1=NC(=O)NC(N)C1
1. CCC1=NC(O)=NC(N)C1; reaction energy 9.2 ± 0.7 kcal/mol, activation energy 45.0 ± 0.7 kcal/mol  ([1,3] hydrogen shift)
2. CC/C(=C/C(N)N)N=C=O; reaction energy 16.6 ± 0.7 kcal/mol, activation energy 56.8 ± 0.7 kcal/mol
3. CC/C(CC=N)=N/C(N)=O; reaction energy 8.2 ± 0.7 kcal/mol, activation energy 68.2 ± 0.7 kcal/mol
4. CCC(=N)CC(N)N=C=O; reaction energy 10.7 ± 0.7 kcal/mol, activation energy 92.3 ± 0.7 kcal/mol


Start: C=C[C@H](OC)[C@](C)(Br)CC
1. Br.C=C/C(OC)=C(\C)CC; reaction energy 17.8 ± 0.7 kcal/mol, activation energy 45.9 ± 0.7 kcal/mol  (loss of hydrogen bromide)
2. C/C=C/C(C)(Br)CC.C=O; reaction energy 8.3 ± 0.7 kcal/mol, activation energy 47.1 ± 0.7 kcal/mol  (loss of formaldehyde)
3. Br.C=CC(OC)/C(C)=C\C; reaction energy 21.9 ± 0.7 kcal/mol, activation energy 54.0 ± 0.7 kcal/mol  (loss of hydrogen bromide)
4. C/C=C\C(C)(Br)CC.C=O; reaction energy 12.0 ± 0.7 kcal/mol, activation energy 59.1 ± 0.7 kcal/mol  (loss of formaldehyde)
5. C/C=C/OC.C=C(Br)CC; reaction energy 22.7 ± 0.7 kcal/mol, activation energy 62.2 ± 0.7 kcal/mol
6. CCC(C)(Br)/C=C\COC; reaction energy 5.6 ± 0.7 kcal/mol, activation energy 73.1 ± 0.7 kcal/mol  ([1,3] shift of a group)
7. C=CCC(C)(Br)CC.C=O; reaction energy 9.9 ± 0.7 kcal/mol, activation energy 73.2 ± 2.2 kcal/mol  (loss of formaldehyde)
8. C=C=CC(C)(Br)CC.CO; reaction energy 27.2 ± 0.7 kcal/mol, activation energy 83.4 ± 0.7 kcal/mol  (loss of methanol)
9. CC[C@]1(Br)C[C@H](C)[C@@H]1OC; reaction energy 0.7 ± 0.7 kcal/mol, activation energy 99.6 ± 0.7 kcal/mol
10. CO[C@H]1CCCC[C@@]1(C)Br; reaction energy -21.7 ± 0.7 kcal/mol, activation energy 103.0 ± 0.8 kcal/mol
11. CC[C@]1(Br)CCC[C@@H]1OC; reaction energy -17.6 ± 0.7 kcal/mol, activation energy 107.0 ± 0.8 kcal/mol


Start: OCC(CO)c1ccccc1
1. C=C(CO)c1ccccc1.O; reaction energy 10.8 ± 0.4 kcal/mol, activation energy 72.3 ± 0.4 kcal/mol  (loss of water)
2. C=O.OCCc1ccccc1; reaction energy 19.3 ± 0.4 kcal/mol, activation energy 94.4 ± 0.5 kcal/mol  (loss of formaldehyde)